Isomers by computed energy, kcal/mol (gas phase, no zero-point energy; best shapes found; machine-learned potential)

| isomer | energy |
|---|---|
| C/C=N/C(N)=S | 0.0 |
| C/C=N\C(N)=S | 2.4 ± 0.4 |
| CC1N=C(N)S1 | 8.4 ± 0.4 |
| CC1NC(=N)S1 | 8.9 ± 0.4 |

| isomer | energy |
|---|---|
| C#CC/C=C(\BC)C(N)Br | 0.0 |
| C#CC/C=C(/C=[NH2+])C[BH2-]Br | 1.4 ± 0.7 |
| BC/C(=C\CC#C)C(N)Br | 8.9 ± 0.7 |

| isomer | energy |
|---|---|
| N#Cc1ccc(/C=N\O)cc1 | 0.0 |
| N#Cc1ccc([C]NO)cc1 | 38.2 ± 0.8 |
| N#CC1=CC/C(=C\N=O)C=C1 | 41.4 ± 2.1 |

| isomer | energy |
|---|---|
| CP1C=NCC1(C)O | 0.0 |
| CP1CNCC=C1O | 4.8 ± 0.6 |
| C=C1OCNCP1C | 11.9 ± 0.6 |
| C=NCP(C)C(=C)O | 19.9 ± 0.6 |
| C=NCC/C(O)=P\C | 20.3 ± 0.6 |

| isomer | energy |
|---|---|
| CC1(C)BCCC1 | 0.0 |
| C=CCCCBC | 12.3 ± 0.5 |
| C=CC(C)(C)BC | 13.3 ± 0.5 |
| BCCCC(=C)C | 16.5 ± 0.5 |
| BCCC=C(C)C | 23.0 ± 0.5 |
| BC(C)(C)CC=C | 27.0 ± 0.5 |

| isomer | energy |
|---|---|
| C=CN/N=C/C(N)=O | 0.0 |
| C=CN/N=C/C(=N)O | 11.5 ± 0.6 |
| C=CNN=C=C(N)O | 48.1 ± 0.6 |

| isomer | energy |
|---|---|
| C=C1CC[C@H](Br)[C@@H]1S | 0.0 |
| C=C(Br)C1SC1(C)C | 9.6 ± 0.6 |
| C=C(C)C(S)C(=C)Br | 17.9 ± 0.6 |

| isomer | energy |
|---|---|
| CN(O)C=S | 0.0 |
| CS/C=N/O | 2.9 ± 0.3 |
| CSCN=O | 19.6 ± 0.3 |

| isomer | energy |
|---|---|
| C/C=N/C1=COCN1 | 0.0 |
| C=NC(C=O)/N=C/C | 4.3 ± 0.6 |
| C=CNC1=COCN1 | 7.2 ± 0.6 |
| C=[NH+]C(=C\[O-])/N=C/C | 9.9 ± 0.6 |

| isomer | energy |
|---|---|
| C#COC(=O)ONC(C)=S | 0.0 |
| C#COC(=S)ONC(C)=O | 5.2 ± 0.7 |
| C#CO[C@]12ON[C@](C)(O1)S2 | 36.6 ± 0.7 |